Isomers, calculated energies in kcal/mol (gas phase, electronic energies; best shapes found; ±0.5 kcal/mol)

C=C([SiH3])C(C)CC < C/C=C/CC(C)[SiH3] < CC[C@@H]1C[C@@]1(C)[SiH3]
0.0, 1.2, 5.9

---

CC(=S)/C(C)=C(\C)N < CC(=C=S)C(C)(C)N < CC1=C(S)CC1(C)N
0.0, 11.1, 13.2